Isomers by computed energy, kcal/mol (electronic energies, gas phase; best shapes found; ±0.6 kcal/mol)

isomer,energy
C=N[C@@H]1CSC[C@]1(C)N,0.0
C/N=C/CSCC(C)=N,9.5
C=C(N)CSC/C=N/C,13.1

isomer,energy
C=C=C1[C@@H](C)CN[C@@H]1F,0.0
C=C/C(=C/F)C(C)C=N,2.4
C=C/C(=C\C)C(F)N=C,4.1
C=C=CC(C)C/N=C\F,12.8
C=CCNC(F)C#CC,21.0
C=[C-]C1=C(C)C[NH2+]C1F,66.4

isomer,energy
BCCC1=CNCCC1,0.0
CC[C@@]12[BH2-][C@@H]1[NH+]=CCC2,12.6
BC1NCCCC12CC2,14.2
[BH2-]=C[NH2+]CCC=C1CC1,57.7

isomer,energy
CP(C)NC(=S)Nc1ccc(C(F)(F)F)cc1,0.0
CP(C)[NH2+]/C([S-])=N/c1ccc(C(F)(F)F)cc1,27.0
CP(C)NC(=S)/N=C1\C=CC(C(F)(F)F)=CC1,29.7

isomer,energy
CS(=O)NC(=S)NC#N,0.0
C[S+](O)/N=C(\[S-])NC#N,3.2
CS(=O)N/C(S)=N\C#N,4.1
CS(=O)/N=C(/S)NC#N,11.6
C[S+](O)/N=C(/[S-])NC#N,16.9
C[S+](O)N/C([S-])=N/C#N,20.5
C[S+](O)N/C([S-])=N\C#N,21.1
[CH2-][S+](O)NC(=S)NC#N,33.1

isomer,energy
NC(=S)NOC(F)(F)F,0.0
N/C(S)=N\OC(F)(F)F,4.4
N=C(S)NOC(F)(F)F,15.0
[NH3+]/C([S-])=N/OC(F)(F)F,24.2
N=C([S-])[NH2+]OC(F)(F)F,41.2